Calculated relative energies of isomers, kcal/mol (electronic energies, gas phase; best shapes found; from a machine-learned potential)

CB1OCC(C)C(F)=C(O)O1  0
CB1OC[C@@H](C)[C@@]1(F)C(=O)O  1 ± 1
C=C(C)C(F)(B(C)O)C(=O)O  8 ± 1
C=CCOB(C)C(F)=C(O)O  42 ± 1
C=BOC[C@@H](C)[C@@H](F)C(=O)O  50 ± 1

C[C@@H]1CC(=O)[Si@@](N)(O)C1  0
C[C@@H]1C=C(O)[Si@@](N)(O)C1  2 ± 1
C=CC[Si](N)(O)C(=C)O  17 ± 1
C=C(C)C[Si](N)(O)C=O  18 ± 1
CC(C)CC(=O)[Si](=N)O  42 ± 1

O=C1C[C@@](Cl)(Br)S[C@@]12C=C2F  0
OC1=C[C@@](Cl)(Br)S[C@@]12C=C2F  8 ± 1
O=C(CC(=S)Br)C1(Cl)C=C1F  10 ± 1
O=C1CC(Cl)(Br)S/C1=C/[C]F  19 ± 2
O=C1C[C-](Cl)[S+](Br)C12C=C2F  20 ± 1

FC1CCCN=N1  0
C=N/N=C(/F)CC  0
CC/C=N\N=C\F  3 ± 1